Lowest calculated barriers found (gas phase, electronic energies; reactants and products apart; closed-shell steps only; machine-learned potential)

**CCC1=CC1.CNC**
1. CC[C-]1CC1[NH+](C)C; ΔE = 88 ± 2 kJ/mol, barrier 113 ± 2 kJ/mol  (addition)

**C=C1NC(C)C1(C)C**
1. C=CC(C)(C)C(C)=N; ΔE = -31 ± 2 kJ/mol, barrier 293 ± 2 kJ/mol
2. C=C=C(C)C.CC=N; ΔE = 118 ± 2 kJ/mol, barrier 334 ± 9 kJ/mol  (retro-[2+2] cycloaddition)
3. C#CC(C)(C)C(C)N; ΔE = 48 ± 2 kJ/mol, barrier 351 ± 2 kJ/mol

**C=[N+](C)[O-].CC(=O)C1=CC1**
1. CC(=O)[C@@]12C[C@@H]1ON(C)C2; ΔE = -238 ± 3 kJ/mol, barrier 9 ± 3 kJ/mol  ([3+2] cycloaddition)
2. C/C([O-])=C1/CC1C[N+](C)=O; ΔE = -15 ± 9 kJ/mol, barrier 45 ± 3 kJ/mol  (addition)
3. C=C(C=O)C(C)=O.C=NC; ΔE = -305 ± 3 kJ/mol, barrier 121 ± 3 kJ/mol
4. CC(=O)C1=CC1[N+](C)(C)[O-]; ΔE = -35 ± 3 kJ/mol, barrier 192 ± 3 kJ/mol  (addition)

**C1=CC1.CS**
1. CSC1CC1; ΔE = -212 ± 2 kJ/mol, barrier 157 ± 2 kJ/mol  (addition)
2. C/C=C\SC; ΔE = -246 ± 1 kJ/mol, barrier 223 ± 8 kJ/mol